Loss of hydrogen: 6 computed examples (electronic energies, gas phase; reactants and products apart; closed-shell steps only; machine-learned potential)

(barrier, reaction energy; kcal/mol)
CC[C@@](C)([SiH3])[C@](O)(Cl)C(C)=N → CC[C@@]1(C)[SiH2]N=C(C)[C@@]1(O)Cl.[H][H]: 46.9 ± 0.8, -0.3 ± 0.8
CCC1(C)CN=NCO1 → CCC1(C)C=NN=CO1.[H][H]: 56.8 ± 0.7, 19.2 ± 0.6
Cl.OCF → Cl.O[C]F.[H][H]: 73.0 ± 0.3, 58.4 ± 0.3
CC(S)C(=S)CO → CC(=S)C(=S)CO.[H][H]: 79.2 ± 0.5, 31.2 ± 0.5
OC1CCC=C1F → O=C1CCC=C1F.[H][H]: 89.9 ± 0.5, 18.3 ± 0.5
OB(O)CF → OB1OC1F.[H][H]: 107.5 ± 0.4, 65.2 ± 0.3